Partners for CC(=O)CN: lowest calculated barriers found (gas phase, no zero-point energy; relative to the pair in contact; products in contact; closed-shell steps only; ±0.5 kcal/mol)

- methaniminium → C=N.CC(=O)C[NH3+] (barrier 1.8 kcal/mol, reaction energy -0.7 kcal/mol)
- hydroxide → C=C([O-])CN.O (barrier 2.4 kcal/mol, reaction energy -18.5 kcal/mol)
- methoxide → C=C([O-])CN.CO (barrier 5.7 kcal/mol, reaction energy -1.0 kcal/mol)
- acetaldehyde enolate → C=C([O-])CN.C=CO (barrier 9.2 kcal/mol, reaction energy 6.3 kcal/mol)
- chloride → C[C-]=O.NCCl (barrier 77.3 kcal/mol, reaction energy 72.3 kcal/mol)